Calculated reactions, lowest barriers found (gas phase, electronic energies; relative to separate molecules; machine-learned potential)

Start: C1=C2CSCC12.C=CC(N)SC

| product | reaction energy (kcal/mol) | barrier (kcal/mol) |
|---|---|---|
| CS/C(N)=C\C[C@@H]1[C@H]2CSC[C@@H]12 | -66.2 ± 0.8 | 13.6 ± 0.8 |
| CS[C@@H](N)CC[C@H]1C2=CSC[C@@H]21 | -31.2 ± 0.8 | 54.7 ± 2.2 |